Calculated reaction energies (gas phase, no zero-point energy; reactants and products apart; closed-shell steps only; machine-learned potential)

# CNS[C@@]1(C)CC[C@@H]1C
→ CN[S+]1CCC(C)[C-]1C: energy change 27.6 ± 0.6 kcal/mol
→ C=C(C)SNC.C=CC: energy change 21.2 ± 0.6 kcal/mol


# C[Si](C)(Cl)CS
→ C[Si](C)(S)CCl: energy change 14.5 ± 0.4 kcal/mol
→ [CH2-][SH+][Si](C)(C)Cl: energy change 52.3 ± 0.5 kcal/mol
→ C.C[Si]1(Cl)CS1: energy change 13.7 ± 0.4 kcal/mol
→ CC[Si](C)(S)Cl: energy change -15.4 ± 0.4 kcal/mol
→ C=[Si](C)CS.Cl: energy change 82.3 ± 0.4 kcal/mol
→ C=[Si](C)Cl.CS: energy change 58.1 ± 0.4 kcal/mol


# C/N=C1/OCC(C)=C1Cl
→ CN=C=C(Cl)C(C)C=O: energy change 21.9 ± 0.6 kcal/mol
→ C=NC1(Cl)C=C(C)CO1: energy change 5.8 ± 0.6 kcal/mol
→ [CH2-]/[NH+]=C1/OCC(C)=C1Cl: energy change 41.5 ± 0.6 kcal/mol
→ CNc1occ(C)c1Cl: energy change -4.8 ± 0.6 kcal/mol
→ C=NC1=C(Cl)C(C)CO1: energy change 8.4 ± 0.6 kcal/mol
→ CN1[C@]2(C)CO[C][C@]12Cl: energy change 67.5 ± 0.6 kcal/mol
→ C=C1COC(NC)=C1Cl: energy change 4.9 ± 0.6 kcal/mol


# C=C=NO/C(Cl)=N/C1=C(C)C1
→ C=C=NOC(Cl)/N=C1C=C\1C: energy change -0.3 ± 0.8 kcal/mol


# C1=CNNCN1.N=C=C(Cl)CO
→ N#C[C@@](Cl)(CO)[C@H]1CNCNN1: energy change -44.5 ± 0.9 kcal/mol
→ N#C[C@@](Cl)(CO)[C@H]1CNNCN1: energy change -42.8 ± 0.8 kcal/mol
→ N#C[C@@](Cl)(CO)[C@@H]1CNCNN1: energy change -43.1 ± 0.9 kcal/mol
→ N=C1[C@@H]2NCNN[C@@H]2[C@]1(Cl)CO: energy change -28.6 ± 0.8 kcal/mol
→ N=C[C@@](Cl)(CO)[C@H]1C=NNCN1: energy change -42.7 ± 0.8 kcal/mol


# C[C@@H]1C=C[C@@H]1C#CN=C(S)S
→ C[C@@H]1C=C[C@@H]1C=C=NC(=S)S: energy change -7.9 ± 0.8 kcal/mol
→ SC1(S)C[C@@H]2C=C[C@@H]2C=C=N1: energy change -1.3 ± 0.8 kcal/mol